Isomers, calculated energies in kJ/mol (gas phase, electronic energies; best shapes found; machine-learned potential, ±3 kJ/mol)

isomer,energy
CC1SCC(=O)NN1C,0
CC1SCC(O)=NN1C,30
C=C(O)/N=[N+](/C)C(C)[S-],217

isomer,energy
CC1=CC(C)C(=O)/C1=C/N,0
C/C=C/C(C)=C1\C(=O)C1N,248
C/C=C/C(C)=C=C([O-])C=[NH2+],270
CC1=C[C@@H](C)OC2=C1[C@@H]2N,300

isomer,energy
N#C/C=N\CCCO,0
C=NCCCOC#N,54
N#CCN1CCCO1,103
C=CCN(O)CC#N,142
N#C/C=[NH+]\CCC[O-],190

isomer,energy
CCN(OC)/C(C)=N\NS,0
C=C(NNS)N(CC)OC,47
CC/[N+](OC)=C(\C)NN[S-],95
C=C([NH2+]N[S-])N(CC)OC,164

isomer,energy
C=N[C@](C)(Br)C(=O)[C@@H](O)S,0
CN1O[C@@H](S)C(=O)[C@@]1(C)Br,94
CN1O[C@H]2S[C@@]2(O)[C@@]1(C)Br,150
CN(O)C(C)(Br)C(=O)C=S,154
C=NOC(S)/C(O)=C(/C)Br,161

isomer,energy
CC(=O)[C@@]1(Br)[C@@H](C)CCN1Br,0
CC(=O)[C@@]1([C@H](C)Br)CCN1Br,71
C[C@H](Br)[C@]12C[C@H](Br)N1[C@@]2(C)O,72